Loss of carbon monoxide: 6 computed examples (gas phase, electronic energies; products apart; closed-shell steps only; ±1.8 kJ/mol)

barrier, reaction energy in kJ/mol
CC1(C)CC(=O)CNO1 → C=NOC(C)(C)C.[C-]#[O+]: 351, 43
C#CC(=C)C(C)C=O → C#C/C(C)=C/C.[C-]#[O+]: 194, -8
COC(=O)COC(=O)OCC(=O)O → COCOC(=O)OCC(=O)O.[C-]#[O+]: 500, 87
CP(Cl)C(=N)OC=O → CP(Cl)C(N)=O.[C-]#[O+]: 124, -50
C#CC(=C)C(C)C=O → C#C/C(C)=C\C.[C-]#[O+]: 186, -14
CO/C=C(\C)OC=O → CO/C=C(\C)O.[C-]#[O+]: 268, 35